Lowest calculated barriers found (electronic energies, gas phase; products apart; closed-shell steps only)

{"reactant": "OCOC1=[S+][B-]12C(=S)SC2S", "reactions_kcal_mol": [{"product": "OCOC(=S)[B-]1(C#[S+])SC1S", "barrier": 37, "reaction_energy": 5, "error": 1}, {"product": "OCOC1=[S+][BH-]1C(=S)/[S+]=C\\[S-]", "barrier": 38, "reaction_energy": 13, "error": 1}, {"product": "OCOC(=S)B1SC1SC=S", "barrier": 38, "reaction_energy": 1, "error": 1}]}
{"reactant": "O=C(O)N(C(=O)O)c1ccccc1", "reactions_kcal_mol": [{"product": "O=C=O.OC(O)=Nc1ccccc1", "barrier": 15, "reaction_energy": 11, "error": 1, "type": "loss of carbon dioxide"}, {"product": "O=C(O)/N=C1\\C=CC=CC1.O=C=O", "barrier": 56, "reaction_energy": 27, "error": 1, "type": "loss of carbon dioxide"}]}
{"reactant": "CC1COCN1CO", "reactions_kcal_mol": [{"product": "C=O.CC1COCN1", "barrier": 41, "reaction_energy": 16, "error": 1, "type": "loss of formaldehyde"}, {"product": "CC1COC=N1.CO", "barrier": 80, "reaction_energy": 5, "error": 2, "type": "loss of methanol"}, {"product": "CC1[CH-]OC[NH+]1CO", "barrier": 82, "reaction_energy": 72, "error": 1, "type": "hydrogen shift"}, {"product": "C=NC(C)COCO", "barrier": 83, "reaction_energy": 7, "error": 1}, {"product": "C=C(C)N(CO)CO", "barrier": 85, "reaction_energy": -1, "error": 1}, {"product": "C=NCOCC(C)O", "barrier": 88, "reaction_energy": 9, "error": 1}]}
{"reactant": "C=CC(CCl)[SiH2]C", "reactions_kcal_mol": [{"product": "C=CC=C.C[SiH2]Cl", "barrier": 43, "reaction_energy": -11, "error": 1, "type": "loss of butadiene"}, {"product": "C[C@H]1[C@H](CCl)[Si@@H]1C", "barrier": 54, "reaction_energy": 6, "error": 1}, {"product": "C=CC(=C)[SiH2]C.Cl", "barrier": 57, "reaction_energy": 14, "error": 1, "type": "loss of hydrogen chloride"}, {"product": "C=CCC(Cl)[SiH2]C", "barrier": 64, "reaction_energy": 1, "error": 1}, {"product": "C[C@H]1C[SiH2][C@@H]1CCl", "barrier": 98, "reaction_energy": 1, "error": 1}, {"product": "ClCC1CCC[SiH2]1", "barrier": 100, "reaction_energy": -13, "error": 1}]}
{"reactant": "CCC(C)/C=C/N=N", "reactions_kcal_mol": [{"product": "CC[C@H](C)[C@H]1C=NN1", "barrier": 48, "reaction_energy": 10, "error": 1, "type": "ring closure (ring of 4)"}, {"product": "C=CC(C)CC.N#N", "barrier": 78, "reaction_energy": -49, "error": 1, "type": "loss of nitrogen"}, {"product": "C[C@H]1C(/C=N/N)[C@@H]1C", "barrier": 97, "reaction_energy": 3, "error": 1}, {"product": "CC[C@H]1C[C@H]1/C=N/N", "barrier": 100, "reaction_energy": 5, "error": 1}]}
{"reactant": "CN(C)N(CN)C(=O)O", "reactions_kcal_mol": [{"product": "C=N.C[NH+](C)/N=C(/[O-])O", "barrier": 43, "reaction_energy": 40, "error": 1}, {"product": "C=N.CN(C)N=C(O)O", "barrier": 46, "reaction_energy": 32, "error": 1}, {"product": "C=NC.NCN=C(O)O", "barrier": 61, "reaction_energy": 12, "error": 1}, {"product": "CN(C)N1CNC1=O.O", "barrier": 67, "reaction_energy": 27, "error": 1, "type": "loss of water"}]}
{"reactant": "CCC1=C[N+]1(N)S/C=C/[N-]C#N", "reactions_kcal_mol": [{"product": "C/C=C1C=N\\1.N.N#C/N=C\\C=S", "barrier": 50, "reaction_energy": -11, "error": 1}, {"product": "CCC1=CN1N.N=C=NC=C=S", "barrier": 65, "reaction_energy": 20, "error": 1}]}
{"reactant": "O=C(O)Nc1ccc(F)cc1", "reactions_kcal_mol": [{"product": "Nc1ccc(F)cc1.O=C=O", "barrier": 46, "reaction_energy": 2, "error": 1, "type": "loss of carbon dioxide"}, {"product": "O.O=C=Nc1ccc(F)cc1", "barrier": 56, "reaction_energy": 24, "error": 1, "type": "loss of water"}, {"product": "O=C(O)/N=C1\\C=CC(F)=CC1", "barrier": 84, "reaction_energy": 34, "error": 1, "type": "hydrogen shift"}, {"product": "O=C(O)/N=C1/C=CC(F)=CC1", "barrier": 85, "reaction_energy": 33, "error": 1}]}
{"reactant": "CC#CN(OC)C(=O)O", "reactions_kcal_mol": [{"product": "C=O.CC=C=NC(=O)O", "barrier": 30, "reaction_energy": -32, "error": 1, "type": "loss of formaldehyde"}, {"product": "CC=C=NOC.O=C=O", "barrier": 36, "reaction_energy": -19, "error": 1, "type": "loss of carbon dioxide"}, {"product": "CC#CNOC.O=C=O", "barrier": 42, "reaction_energy": -4, "error": 1, "type": "loss of carbon dioxide"}, {"product": "C=O.CC#CN=C(O)O", "barrier": 46, "reaction_energy": -18, "error": 1, "type": "loss of formaldehyde"}, {"product": "C=C=C=NC(=O)O.CO", "barrier": 72, "reaction_energy": -10, "error": 1, "type": "loss of methanol"}]}
{"reactant": "CP(F)[C@H](F)[C@H](O)C=O", "reactions_kcal_mol": [{"product": "CP(F)/C=C(\\O)C=O.F", "barrier": 58, "reaction_energy": -2, "error": 1, "type": "loss of hydrogen fluoride"}, {"product": "CP(F)C(F)C=O.[C-]#[O+].[H][H]", "barrier": 71, "reaction_energy": 28, "error": 1}, {"product": "CP(F)/C(F)=C/C=O.O", "barrier": 72, "reaction_energy": 13, "error": 1, "type": "loss of water"}, {"product": "CP(F)C(F)/C(O)=C\\O", "barrier": 72, "reaction_energy": 9, "error": 1, "type": "[1,3] hydrogen shift"}, {"product": "C/P=C(/F)C(O)C=O.F", "barrier": 74, "reaction_energy": 40, "error": 1, "type": "loss of hydrogen fluoride"}, {"product": "C[C@H]1OP(F)[C@H](F)[C@@H]1O", "barrier": 76, "reaction_energy": -24, "error": 1}]}
{"reactant": "CO[C@H]1[C@H](S)[C@]1(C)F", "reactions_kcal_mol": [{"product": "COC(F)/C(C)=C\\S", "barrier": 46, "reaction_energy": -17, "error": 1}, {"product": "COC(C)(F)/C=C/S", "barrier": 61, "reaction_energy": -19, "error": 2}, {"product": "C[C@H](S)[C@](C)(F)C=O", "barrier": 65, "reaction_energy": -32, "error": 2}, {"product": "C=[O+][CH-][C@H](S)[C@H](C)F", "barrier": 78, "reaction_energy": 38, "error": 2}, {"product": "COC1=C(C)C1S.F", "barrier": 80, "reaction_energy": 30, "error": 1, "type": "loss of hydrogen fluoride"}, {"product": "COC1=CC1(C)F.S", "barrier": 92, "reaction_energy": 34, "error": 1, "type": "loss of hydrogen sulfide"}]}
{"reactant": "CC1OCN(O)N1C", "reactions_kcal_mol": [{"product": "CNC(C)OCN=O", "barrier": 38, "reaction_energy": 6, "error": 1}, {"product": "C[C@H]1O[C@@H](O)NN1C", "barrier": 72, "reaction_energy": -35, "error": 1}, {"product": "C=CN(C)N(O)CO", "barrier": 76, "reaction_energy": 16, "error": 1}, {"product": "C/C=N/N(O)COC", "barrier": 96, "reaction_energy": 11, "error": 1}]}